[1,4] hydrogen shift, calculated (gas phase, electronic energies; closed-shell steps only)

reaction energy, barrier in kcal/mol
CSCO/C(O)=C(\O)C=N>>CSCO/C(O)=C(\[O-])C=[NH2+]  16.1 ± 0.7  21.7 ± 0.7
N=CC(N)=O>>N=C([O-])C=[NH2+]  30.1 ± 0.4  34.4 ± 0.3
C=C(/C(=C/C)N=O)C(C)N>>C=C(C(C)=[NH2+])/C(=C/C)N[O-]  17.2 ± 2.1  38.8 ± 2.1
C=C(Cl)N(NO)C(C)P>>C[C-](Cl)/[N+](=N/O)C(C)P  14.2 ± 0.6  39.1 ± 0.6
CO/C(F)=C\F>>C=[O+][C-](F)CF  41.7 ± 0.4  62.5 ± 0.4
CO/C=C(/C)C(C)(F)Br>>C=[O+][CH-][C@H](C)[C@@](C)(F)Br  48.7 ± 0.6  85.7 ± 2.1